Calculated reaction energies (gas phase, no zero-point energy; products apart; closed-shell steps only; machine-learned potential, ±2 kJ/mol)

Reactions of C=CN(S)C(Br)C=N
  C=C/[N+]([S-])=C/C(N)Br   ΔE 7 kJ/mol
  S/N=C\CN/C=C/Br   ΔE 18 kJ/mol  ([3,3] sigmatropic shift)
  Br.C=CN(S)C=C=N   ΔE 131 kJ/mol  (loss of hydrogen bromide)
  C[C@@H]1N=C[C@H](Br)N1S   ΔE -86 kJ/mol
  C=CN(S)CBr.[C-]#[NH+]   ΔE 94 kJ/mol
  C/C=[N+](\S)[C-](Br)C=N   ΔE 130 kJ/mol  ([1,4] hydrogen shift)


Reactions of C=CC(C)CP1CN1
  C=CC(C)C/P=[NH+]\[CH2-]   ΔE 63 kJ/mol  (ring opening)
  C=CC(C)/C=P/CN   ΔE 24 kJ/mol
  C=CC(C)CPC=N   ΔE 2 kJ/mol
  C=CC(C)CPN=C   ΔE 11 kJ/mol
  CC1CCN2CP2C1   ΔE -56 kJ/mol


Reactions of CC1=C(O/C=N\O)C=NO[SiH2]1
  C[C@@H]1[SiH2]ON=C[C@]12O[C@@H]2N=O   ΔE 109 kJ/mol
  C=C1[SiH2]ON=CC1=O.C=NO   ΔE 61 kJ/mol
  CC1=[SiH]ONC=C1O/C=N\O   ΔE 149 kJ/mol  ([1,5] hydrogen shift)
  C[C@@H]1[SiH2]ON=C[C@]12OC=NO2   ΔE -48 kJ/mol
  CC1=C(O/C=N\O)C=N[SiH]1O   ΔE -242 kJ/mol
  CC1=C(O[C]NO)C=NO[SiH2]1   ΔE 112 kJ/mol  ([1,2] hydrogen shift)


Reactions of CCC(N)OCCBr
  CCC=N.OCCBr   ΔE 63 kJ/mol
  C/C=C/N.OCCBr   ΔE 72 kJ/mol
  CC[C@@H](N)O[C@@H](C)Br   ΔE -29 kJ/mol
  Br.C=COC(N)CC   ΔE 69 kJ/mol  (loss of hydrogen bromide)
  CCC=N.O=CCBr.[H][H]   ΔE 180 kJ/mol
  CCC=O.NCCBr   ΔE 39 kJ/mol
  C=CBr.CCC(N)O   ΔE 74 kJ/mol
  CC.N=COCCBr   ΔE 47 kJ/mol  (loss of ethane)